Computed reactions, easiest found (electronic energies, gas phase; products apart; closed-shell steps only)

C[C@]1(OCN)CC[C@@H]1Cl
→ C=N.C[C@]1(O)CC[C@@H]1Cl: energy change 73 ± 3 kJ/mol, Ea = 228 ± 3 kJ/mol

* * *

C[C@H]1N=C[C@@H]2[C@H]1[C@]2(C)O
→ CC(=O)[C@@H]1C=CN[C@@H]1C: energy change -62 ± 3 kJ/mol, Ea = 110 ± 3 kJ/mol
→ CC1=CC(C)(O)C=CN1: energy change -79 ± 3 kJ/mol, Ea = 229 ± 3 kJ/mol
→ C=C1[C@H]2[C@@H](C)N=C[C@@H]12.O: energy change 103 ± 3 kJ/mol, Ea = 332 ± 3 kJ/mol

* * *

CSC(C)(CN)C(N)=O
→ CSC(C)(CN)C(=N)O: energy change 63 ± 3 kJ/mol, Ea = 198 ± 3 kJ/mol
→ C/C(CN)=C(/N)O.C=S: energy change 219 ± 3 kJ/mol, Ea = 215 ± 3 kJ/mol
→ C=N.CS/C(C)=C(/N)O: energy change 182 ± 3 kJ/mol, Ea = 240 ± 3 kJ/mol
→ CSC(C)CN.N=C=O: energy change 82 ± 3 kJ/mol, Ea = 349 ± 3 kJ/mol
→ C=N.CSC(C)C(N)=O: energy change 105 ± 3 kJ/mol, Ea = 441 ± 3 kJ/mol

* * *

CCC(CN)NN
→ CCC(=N)CN.N: energy change -65 ± 2 kJ/mol, Ea = 311 ± 2 kJ/mol
→ C/C=C\CN.NN: energy change 94 ± 2 kJ/mol, Ea = 335 ± 2 kJ/mol
→ CC.NC/C=N\N: energy change 55 ± 2 kJ/mol, Ea = 428 ± 2 kJ/mol
→ C=N.CCCNN: energy change 101 ± 2 kJ/mol, Ea = 435 ± 2 kJ/mol

* * *

C[C@H]1CC[C@H]1C=C(N)N
→ CCCC/C=C/C(=N)N: energy change -57 ± 3 kJ/mol, Ea = 198 ± 3 kJ/mol
→ C=CCC/C=C\C(N)N: energy change 34 ± 3 kJ/mol, Ea = 236 ± 3 kJ/mol
→ C[C@H]1CC[C@H]1CC(=N)N: energy change -34 ± 3 kJ/mol, Ea = 246 ± 3 kJ/mol
→ C[C@H]1CC[C@H]1/[C-]=C(\N)[NH3+]: energy change 316 ± 3 kJ/mol, Ea = 336 ± 3 kJ/mol
→ C/C=C\C(=N)N.C=CC: energy change 48 ± 3 kJ/mol, Ea = 360 ± 3 kJ/mol

* * *

CC(F)=C=C(C)CF
→ C=C(C#CC)CF.F: energy change 39 ± 2 kJ/mol, Ea = 269 ± 3 kJ/mol
→ C=C(C)/C(F)=C(/C)F: energy change -64 ± 2 kJ/mol, Ea = 270 ± 2 kJ/mol
→ C=C=C=C(C)CF.F: energy change 84 ± 2 kJ/mol, Ea = 285 ± 2 kJ/mol
→ CC#C/C(C)=C\F.F: energy change 33 ± 2 kJ/mol, Ea = 286 ± 2 kJ/mol
→ CC#CC(C)(F)CF: energy change -12 ± 2 kJ/mol, Ea = 323 ± 2 kJ/mol

* * *

NCc1ccc(ON=O)cc1
→ C=N.O=NOc1ccccc1: energy change 95 ± 3 kJ/mol, Ea = 443 ± 3 kJ/mol

* * *

O=[N+]([O-])Oc1ccc(-c2ccccc2)cc1
→ O=NOC1C=C(c2ccccc2)C=CC1=O: energy change -28 ± 5 kJ/mol, Ea = 130 ± 10 kJ/mol